Computed reactions and barriers (gas phase, electronic energies; reactants and products apart; closed-shell steps only)

reactant: O=[C:1]=[CH:2]CB(C1CC1)[SH:3]
product: O=[C:1]1[CH2:2]CB(C2CC2)[S:3]1
bonds: broken S3–H4; formed C1–S3, C2–H4
barrier: 128 ± 3 kJ/mol
reaction energy: -122 ± 3 kJ/mol

reactant: O=[C:1]=[CH:2]CB(S)[CH:3]1CC1
product: O=[C:1]1[CH2:2]CB(S)[C:3]12CC2
bonds: broken C3–H4; formed C1–C3, C2–H4
barrier: 250 ± 3 kJ/mol
reaction energy: -108 ± 3 kJ/mol

reactant: O=[C:1]=[CH:2]CB(S)C1C[CH2:3]1
product: O=[C:1]1[CH2:2]CB(S)[C@@H]2C[C@@H:3]21
bonds: broken C3–H4; formed C1–C3, C2–H4
barrier: 274 ± 3 kJ/mol
reaction energy: -113 ± 3 kJ/mol

---

reactant: C[C@H:1]1[NH:2][CH2:3][C@@:4]1(Cl)[C@H]1CO1
product: C/[CH:1]=[C:4](/Cl)C1CO1.[NH:2]=[CH2:3]
bonds: broken C1–N2, C3–C4
barrier: 259 ± 9 kJ/mol
reaction energy: 78 ± 3 kJ/mol

reactant: C[C@H]1NC[C@@]1(Cl)[C@H:1]1[CH2:2][O:3]1
product: C[C@H]1NC[C@@]1(Cl)[C:1]([CH3:2])=[O:3]
bonds: broken C1–H4, C2–O3; formed C2–H4
barrier: 265 ± 9 kJ/mol
reaction energy: -106 ± 3 kJ/mol

reactant: C[C@H:1]1NC[C@:2]1([C@H]1CO1)[Cl:3]
product: C[C:1]1=[C:2](C2CO2)CN1.[ClH:3]
bonds: broken C1–H4, C2–Cl3; formed Cl3–H4
barrier: 266 ± 3 kJ/mol
reaction energy: 85 ± 3 kJ/mol

reactant: C[C@H]1NC[C@@]1(Cl)[C@H:1]1[CH2:2][O:3]1
product: C[C@H]1NC[C@@]1(Cl)[CH2:1][CH:2]=[O:3]
bonds: broken C1–O3, C2–H4; formed C1–H4
barrier: 266 ± 9 kJ/mol
reaction energy: -89 ± 3 kJ/mol

reactant: C[C@H]1N[CH2:1][C@:2]1([C@H]1CO1)[Cl:3]
product: C[C@H]1N[CH:1]=[C:2]1[C@H]1CO1.[ClH:3]
bonds: broken C1–H4, C2–Cl3; formed Cl3–H4
barrier: 273 ± 3 kJ/mol
reaction energy: 92 ± 3 kJ/mol

---

reactant: N=C(Cl)[C:1]1(NN)C(=N)[CH2:2]1
product: N=C(Cl)/[C:1](=[NH+]\N)C([NH-])=[CH2:2]
bonds: broken C1–C2
barrier: 85 ± 3 kJ/mol
reaction energy: 76 ± 3 kJ/mol

reactant: N=C(Cl)C1(NN)[CH2:1][C:2]1=[NH:3]
product: N=C(Cl)C(NN)([CH3:1])[C:2]#[N:3]
bonds: broken C1–C2, N3–H4; formed C1–H4
barrier: 339 ± 3 kJ/mol
reaction energy: -145 ± 3 kJ/mol

---

reactant: CC[C:3]1=C(C)NO1.C[N:1]1C(CCl)[O:2]1
product: CC[C@@:3]1([N:1](C)[C@H](CCl)[O-:2])O[NH+]=C1C
bonds: broken N1–O2; formed N1–C3
barrier: 150 ± 9 kJ/mol
reaction energy: -68 ± 4 kJ/mol